Calculated start, saddle point and product (electronic energies, gas phase; ±0.4 kcal/mol)

C#CC(N)F → C#CC=N.F (loss of hydrogen fluoride)

9
reactant, positions in Å
C -2.024 0.729 -0.249
C -0.969 0.149 -0.225
C 0.314 -0.555 -0.196
N 1.370 0.326 0.122
F 0.197 -1.614 0.723
H -2.953 1.241 -0.268
H 0.514 -1.031 -1.155
H 1.204 0.806 0.993
H 2.255 -0.159 0.156

9
transition state, 44.1 kcal/mol above the reactant
C -2.151 0.787 -0.172
C -1.036 0.341 -0.270
C 0.258 -0.227 -0.395
N 1.281 0.302 0.202
F 1.121 -2.043 0.458
H -3.136 1.178 -0.083
H 0.435 -1.047 -1.070
H 1.146 1.032 0.882
H 1.989 -0.433 0.348

9
product, 1.3 kcal/mol relative to the reactant
C -2.357 1.076 -0.332
C -1.324 0.453 -0.298
C -0.106 -0.299 -0.268
N 0.922 0.001 0.428
F 3.013 -1.621 0.272
H -3.266 1.624 -0.357
H -0.059 -1.191 -0.884
H 0.777 0.852 0.968
H 2.307 -1.002 0.372

Changing bonds at start, saddle and product (Å; atoms numbered as listed): C3-F5 1.41, 2.18, 3.43; N4-H9 1.01, 1.03, 1.71; F5-H9 2.58, 1.83, 0.94